Easiest calculated reactions found for O=C1C=CC(=O)C(C(F)(F)F)=C1, by partner (electronic energies, gas phase; relative to separate molecules; ±0.05 eV)

- nitrone → CN1COC2(C=CC(=O)C(C(F)(F)F)=C2)O1 (barrier 0.25 eV, reaction energy -0.61 eV)
- ozone → O=C1C(C(F)(F)F)=CC(=O)[C@H]2OOO[C@@H]12 (barrier 0.27 eV, reaction energy -1.78 eV)
- cyclopentadiene → O=C1C(C(F)(F)F)=CC(=O)[C@@H]2[C@H]1[C@@H]1C=C[C@H]2C1 (barrier 0.35 eV, reaction energy -1.10 eV)
- pyrrole → O=C1C=CC(=O)[C@@]2(C(F)(F)F)[C@H]3C=C[C@H](N3)[C@@H]12 (barrier 0.64 eV, reaction energy -0.12 eV)
- vinyl alcohol → O=CCC1(O)C=CC(=O)C=C1C(F)(F)F (barrier 0.69 eV, reaction energy -0.80 eV)
- dimethylamine → CN(C)C1(O)C=CC(=O)C(C(F)(F)F)=C1 (barrier 1.10 eV, reaction energy -0.43 eV)